Calculated reactions and barriers (gas phase, electronic energies; reactants and products apart)

reactant: C=CCSC(=[S:1])[O:2][CH2:3][CH3:4]
product: C=CCSC([SH:1])=[O:2].[CH2:3]=[CH2:4]
bonds: broken O2-C3, C4-H5; formed S1-H5
barrier: 192 ± 3 kJ/mol
reaction energy: 61 ± 3 kJ/mol

reactant: C=CCSC(=[S:1])[O:2][CH2:3]C
product: C=CCSC([S:1][CH2:3]C)=[O:2]
bonds: broken O2-C3; formed S1-C3
barrier: 203 ± 3 kJ/mol
reaction energy: -57 ± 3 kJ/mol

reactant: CCO[C:3]([S:2]CC=[CH2:1])=[S:4]
product: CCO[C:3]12[CH2:1][CH-]C[S+:2]1[S:4]2
bonds: formed C1-C3, S2-S4
barrier: 224 ± 9 kJ/mol
reaction energy: 218 ± 9 kJ/mol

reactant: CC[O:4][C:3](=S)SC[CH:2]=[CH2:1]
product: CC[O:4][CH:2]1CS[C:3](=S)[CH2:1]1
bonds: broken C3-O4; formed C1-C3, C2-O4
barrier: 254 ± 3 kJ/mol
reaction energy: -49 ± 3 kJ/mol

reactant: C=[CH:1][CH2:2][S:3]C(OCC)=[S:4]
product: C=[C:1]=[CH2:2].CCOC(=[S:3])[SH:4]
bonds: broken C1-H5, C2-S3; formed S4-H5
barrier: 260 ± 3 kJ/mol
reaction energy: 147 ± 3 kJ/mol

reactant: C=CCSC(=S)[O:1][CH2:2][CH3:3]
product: C=CCSC(=S)[OH:1].[CH2:2]=[CH2:3]
bonds: broken O1-C2, C3-H4; formed O1-H4
barrier: 272 ± 3 kJ/mol
reaction energy: 76 ± 3 kJ/mol

reactant: CC[C@H]1N[C@H](C)[C@:1]1([SH:2])[Cl:3]
product: CC[C@H]1N[C@H](C)[C:1]1=[S:2].[ClH:3]
bonds: broken C1-Cl3, S2-H4; formed Cl3-H4
barrier: 173 ± 3 kJ/mol
reaction energy: 57 ± 3 kJ/mol

reactant: CC[C@H]1N[C@H:1](C)[C@@:2]1(Cl)[SH:3]
product: CCC(N[CH2:1]C)[C:2](Cl)=[S:3]
bonds: broken C1-C2, S3-H4; formed C1-H4
barrier: 296 ± 3 kJ/mol
reaction energy: -23 ± 3 kJ/mol

reactant: CC[C@@H]1[C@@](S)(Cl)[C@@H:2]([CH3:3])[NH:1]1
product: CC[C@H]([C@@](S)(Cl)[CH:2]=[CH2:3])[NH2:1]
bonds: broken N1-C2, C3-H4; formed N1-H4
barrier: 300 ± 3 kJ/mol
reaction energy: -8 ± 3 kJ/mol

reactant: N#C[C:1](N)=[O:2].[SH2:3]
product: N#C[C:1](N)([OH:2])[SH:3]
bonds: broken S3-H4; formed C1-S3, O2-H4
barrier: 154 ± 2 kJ/mol
reaction energy: 23 ± 2 kJ/mol

reactant: NC(=O)[C:1]#[N:2].[SH2:3]
product: NC(=O)[C:1](=[NH:2])[SH:3]
bonds: broken S3-H4; formed C1-S3, N2-H4
barrier: 199 ± 2 kJ/mol
reaction energy: -74 ± 2 kJ/mol

reactant: NC(=O)C#[N:1].[SH2:2]
product: NC([O-])=C=[NH+:1][SH:2]
bonds: broken S2-H3; formed N1-S2, N1-H3
barrier: 223 ± 2 kJ/mol
reaction energy: 152 ± 2 kJ/mol

reactant: NC(C#[N:1])=[O:2].[SH2:3]
product: NC(=C=[N:1][SH:3])[OH:2]
bonds: broken S3-H4; formed N1-S3, O2-H4
barrier: 228 ± 2 kJ/mol
reaction energy: 178 ± 2 kJ/mol